Computed barriers for different R in [R]C=CC=C with ozone ([3+2] cycloaddition) (gas phase, no zero-point energy; relative to separate molecules; lowest routes found; machine-learned potential)

R = formyl: C=C/C=C/C=O.O=[O+][O-] → C=C[C@H]1OOO[C@@H]1C=O

| R | barrier (kJ/mol) | reaction energy (kJ/mol) |
|---|---|---|
| 4-aminophenyl | 3 ± 4 | -211 ± 4 |
| carboxymethyl | 9 ± 2 | -226 ± 2 |
| methylthio | 11 ± 3 | -214 ± 3 |
| chloromethyl | 12 ± 3 | -220 ± 3 |
| dihydroxyboryl | 13 ± 3 | -222 ± 3 |
| formyl | 19 ± 2 | -203 ± 2 |
| methylsulfonyl | 34 ± 3 | -209 ± 3 |